Computed reactions, easiest found (gas phase, no zero-point energy; reactants and products apart; closed-shell steps only; machine-learned potential)

reactant: O=C1NN=NCC1Br
product: N#N.O=C1NC1CBr
barrier: 40.8 ± 0.6 kcal/mol
reaction energy: -19.7 ± 0.6 kcal/mol

reactant: O=C1NN=NCC1Br
product: C=CBr.N#N.N=C=O
barrier: 41.8 ± 0.6 kcal/mol
reaction energy: -34.9 ± 0.6 kcal/mol

reactant: O=C1NN=NCC1Br
product: OC1=NN=NCC1Br
barrier: 51.0 ± 0.6 kcal/mol
reaction energy: +15.3 ± 0.6 kcal/mol

reactant: O=C1NN=NCC1Br
product: C=C(Br)C(=N)O.N#N
barrier: 67.9 ± 0.6 kcal/mol
reaction energy: -41.2 ± 0.6 kcal/mol

reactant: O=C1NN=NCC1Br
product: C=NN=N.O=C=CBr
barrier: 73.4 ± 0.6 kcal/mol
reaction energy: +61.8 ± 0.6 kcal/mol

reactant: O=C1NN=NCC1Br
product: O=C1NN=NC1CBr
barrier: 99.6 ± 0.6 kcal/mol
reaction energy: -5.6 ± 0.6 kcal/mol

reactant: CCC(=S)CCO
product: C=C(S)CC.C=O
barrier: 39.2 ± 0.5 kcal/mol
reaction energy: +23.3 ± 0.5 kcal/mol

reactant: CCC(=S)CCO
product: CCC1(S)CCO1
barrier: 43.0 ± 0.5 kcal/mol
reaction energy: +10.4 ± 0.5 kcal/mol

reactant: CCC(=S)CCO
product: CC/C(S)=C/CO
barrier: 61.9 ± 0.5 kcal/mol
reaction energy: +3.8 ± 0.5 kcal/mol

reactant: CCC(=S)CCO
product: C=CC(=S)CC.O
barrier: 62.9 ± 0.5 kcal/mol
reaction energy: +9.9 ± 0.5 kcal/mol

reactant: CCC(=S)CCO
product: CCC1CCOS1
barrier: 77.7 ± 0.6 kcal/mol
reaction energy: +4.3 ± 0.5 kcal/mol

reactant: CCC(=S)CCO
product: C=O.CCC(C)=S
barrier: 90.9 ± 0.5 kcal/mol
reaction energy: +18.4 ± 0.5 kcal/mol

reactant: CC1[BH-]2C=[N+]21.N#CC(=O)N1NO1
product: CC1BN=C(C(=O)N2NO2)C=N1
barrier: 11.4 ± 0.9 kcal/mol
reaction energy: -54.1 ± 0.8 kcal/mol

reactant: CON1ON1/C=N/N
product: CON([O-])/N=C\N=[NH2+]
barrier: 14.1 ± 2.1 kcal/mol
reaction energy: -47.6 ± 0.6 kcal/mol

reactant: CON1ON1/C=N/N
product: CON([O-])/N=C/N=[NH2+]
barrier: 14.9 ± 2.1 kcal/mol
reaction energy: -51.8 ± 0.6 kcal/mol

reactant: CON1ON1/C=N/N
product: C=O.N/N=C/N1NO1
barrier: 46.8 ± 2.1 kcal/mol
reaction energy: -11.1 ± 0.6 kcal/mol

reactant: CCC1=CC(CF)C1
product: C=C(/C=C/CF)CC
barrier: 36.3 ± 0.6 kcal/mol
reaction energy: -8.1 ± 0.6 kcal/mol

reactant: CCC1=CC(CF)C1
product: C=C(/C=C\CF)CC
barrier: 36.9 ± 0.6 kcal/mol
reaction energy: -4.7 ± 0.6 kcal/mol

reactant: CCC1=CC(CF)C1
product: CCC1=CCC(F)C1
barrier: 73.9 ± 0.6 kcal/mol
reaction energy: -26.7 ± 0.6 kcal/mol

reactant: CCC1=CC(CF)C1
product: CC[C@@H]1C[C@H]2[C@H](F)[C@@H]12
barrier: 76.2 ± 0.6 kcal/mol
reaction energy: +9.8 ± 0.6 kcal/mol

reactant: CCC1=CC(CF)C1
product: CC[C@H]1[C@@H]2[C@H](CF)[C@H]12
barrier: 81.9 ± 0.6 kcal/mol
reaction energy: +20.4 ± 0.6 kcal/mol

reactant: C#CON1CNC(C)C1
product: C=C=O.CC1CN=CN1
barrier: 12.8 ± 0.7 kcal/mol
reaction energy: -64.3 ± 0.6 kcal/mol

reactant: C#CON1CNC(C)C1
product: C=C=O.CC1C=NCN1
barrier: 15.7 ± 0.7 kcal/mol
reaction energy: -56.2 ± 0.6 kcal/mol

reactant: C#CON1CNC(C)C1
product: CC1CN(C=C=O)CN1
barrier: 24.9 ± 2.1 kcal/mol
reaction energy: -58.4 ± 0.6 kcal/mol

reactant: BC1=CONC1N
product: BC(C=O)C(=N)N
barrier: 33.6 ± 0.5 kcal/mol
reaction energy: -35.3 ± 0.5 kcal/mol

reactant: BC1=CONC1N
product: B[C@@]1(C=O)N[C@@H]1N
barrier: 37.7 ± 2.1 kcal/mol
reaction energy: -16.0 ± 0.5 kcal/mol

reactant: BC1=CONC1N
product: Bc1cnoc1.N
barrier: 44.6 ± 0.5 kcal/mol
reaction energy: -11.3 ± 0.5 kcal/mol

reactant: BC1=CONC1N
product: B/C(C=N)=C/ON
barrier: 61.0 ± 0.5 kcal/mol
reaction energy: +13.2 ± 0.5 kcal/mol

reactant: C=C1C=C(C)SC1(N)F
product: C=C1C=C(C)SC1=N.F
barrier: 35.8 ± 0.7 kcal/mol
reaction energy: +4.4 ± 0.6 kcal/mol

reactant: C=C1C=C(C)SC1(N)F
product: C=C(/C=C(/C)S)C(=N)F
barrier: 36.9 ± 0.7 kcal/mol
reaction energy: +10.3 ± 0.6 kcal/mol

reactant: C=C1C=C(C)SC1(N)F
product: C=C(CC(C)=S)C(=N)F
barrier: 48.4 ± 0.6 kcal/mol
reaction energy: +9.2 ± 0.7 kcal/mol

reactant: C=C1C=C(C)SC1(N)F
product: C=C1C=C(C)C(N)(F)S1
barrier: 86.5 ± 0.7 kcal/mol
reaction energy: -1.6 ± 0.6 kcal/mol

reactant: CC(C)=C1NCN(C)C(N)S1
product: C=NC(SC(N)NC)=C(C)C
barrier: 53.0 ± 0.8 kcal/mol
reaction energy: +11.3 ± 0.8 kcal/mol

reactant: CC(C)=C1NCN(C)C(N)S1
product: CC(C)C1=NCN(C)C(N)S1
barrier: 63.8 ± 0.8 kcal/mol
reaction energy: -7.1 ± 0.8 kcal/mol

reactant: CC(C)=C1NCN(C)C(N)S1
product: C=NC(N)SC(NC)=C(C)C
barrier: 106.0 ± 0.9 kcal/mol
reaction energy: +15.7 ± 0.8 kcal/mol

reactant: BCC(N)(S)CC
product: CCC1([NH3+])C[BH2-]S1
barrier: 31.1 ± 0.5 kcal/mol
reaction energy: +0.4 ± 0.5 kcal/mol

reactant: BCC(N)(S)CC
product: BCC([NH3+])([S-])CC
barrier: 31.6 ± 0.5 kcal/mol
reaction energy: +21.5 ± 0.5 kcal/mol

reactant: BCC(N)(S)CC
product: BCC(=N)CC.S
barrier: 37.5 ± 0.5 kcal/mol
reaction energy: +14.4 ± 0.5 kcal/mol

reactant: BCC(N)(S)CC
product: [BH2-]=CC([NH3+])(S)CC
barrier: 43.3 ± 0.5 kcal/mol
reaction energy: +26.8 ± 0.5 kcal/mol

reactant: BCC(N)(S)CC
product: BCC(N)=S.CC
barrier: 74.6 ± 0.5 kcal/mol
reaction energy: +3.4 ± 0.5 kcal/mol

reactant: CC1=C=C(NN)OCN1
product: C=N.CC#CC(=O)NN
barrier: 15.8 ± 0.6 kcal/mol
reaction energy: -5.5 ± 0.6 kcal/mol

reactant: CC1=C=C(NN)OCN1
product: CC1=C/C(=N/N)OCN1
barrier: 26.1 ± 0.6 kcal/mol
reaction energy: -47.2 ± 0.6 kcal/mol

reactant: CC1=C=C(NN)OCN1
product: C=O.CC(=N)C#CNN
barrier: 31.3 ± 0.6 kcal/mol
reaction energy: +17.0 ± 0.6 kcal/mol

reactant: CC1=C=C(NN)OCN1
product: CC(=C=CNN)NC=O
barrier: 53.6 ± 0.6 kcal/mol
reaction energy: -24.8 ± 0.6 kcal/mol

reactant: C[C@@H](O)N[C@H]1CC1=O
product: C=C([O-])/C=[NH+]/C(C)O
barrier: 4.9 ± 0.6 kcal/mol
reaction energy: -7.2 ± 0.6 kcal/mol

reactant: C[C@@H](O)N[C@H]1CC1=O
product: C[C@@H]1N[C@H]2C[C@@]2(O)O1
barrier: 35.0 ± 0.6 kcal/mol
reaction energy: -13.1 ± 0.6 kcal/mol

reactant: C[C@@H](O)N[C@H]1CC1=O
product: C=CNC(C)O.[C-]#[O+]
barrier: 35.6 ± 0.6 kcal/mol
reaction energy: -25.0 ± 0.6 kcal/mol

reactant: C[C@@H](O)N[C@H]1CC1=O
product: C[C@@H]1N[C@@H](C)C(=O)O1
barrier: 44.8 ± 0.6 kcal/mol
reaction energy: -54.2 ± 0.6 kcal/mol

reactant: C[C@@H](O)N[C@H]1CC1=O
product: CC1NCCC(=O)O1
barrier: 53.9 ± 0.6 kcal/mol
reaction energy: -51.6 ± 0.6 kcal/mol

reactant: C[C@@H](O)N[C@H]1CC1=O
product: C/C=N\C1CC1=O.O
barrier: 56.5 ± 0.6 kcal/mol
reaction energy: +13.0 ± 0.6 kcal/mol

reactant: C[C@@H](O)N[C@H]1CC1=O
product: C/C=N/C1CC1=O.O
barrier: 59.8 ± 0.6 kcal/mol
reaction energy: +10.1 ± 0.6 kcal/mol